[1,3] shift of a group: 10 computed examples (gas phase, electronic energies; closed-shell steps only)

barrier, reaction energy in kcal/mol
FC1CC=C1C#CON1CC1>>O=C=C(C1=CCC1F)N1CC1  13 ± 2  -60 ± 1
C[Si](C)(C)NC(=O)O>>C[Si](C)(C)OC(=N)O  27 ± 1  10 ± 1
C[Si](C)(C)N(CN)C(=O)O>>C[Si](C)(C)O/C(O)=N/CN  29 ± 1  7 ± 1
CC/C(Br)=C1/CN1>>CCC1(Br)CC1=N  35 ± 2  -6 ± 1
CON(C(=O)O)c1ccco1>>COC1C=CO/C1=N/C(=O)O  36 ± 2  -26 ± 1
CP(C)NC(=O)O>>CP(C)OC(=N)O  44 ± 1  17 ± 1
O=CC1(N=C=S)NO1>>O=Cc1nc(=S)o[nH]1  50 ± 1  -20 ± 1
O=C(O)N(CF)C(=O)O>>O=C(O)O/C(O)=N/CF  55 ± 1  30 ± 1
O=C(O)N(F)[N+](=O)[O-]>>O=[N+]([O-])O/C(O)=N\F  56 ± 2  23 ± 1
CC(=O)C(C)=C=N>>CC(=N)C(C)=C=O  60 ± 1  -3 ± 1